Loss of propene, calculated (gas phase, electronic energies; closed-shell steps only)

(barrier; kJ/mol)
C=CCC(O)(CC)NC → C=CC.CCC(=O)NC: 184 ± 3
C=CCC(C)(C)NCC → C=CC.CCN=C(C)C: 198 ± 3
C/N=C(\C)N(N)C(C)C → C=CC.CN/C(C)=N\N: 225 ± 3
CC(C)C(C=O)CN → C=CC.NC/C=C\O: 253 ± 2
CCCC#[N+]CO → C#[N+]CO.C=CC: 270 ± 2
CC(C)ON1CC1 → C=CC.ON1CC1: 289 ± 2
CC(C)OC/C(Cl)=C/Cl → C=CC.OC/C(Cl)=C/Cl: 292 ± 3
C/C=C/[C@@]1(O)O[C@H](O)[C@H](C)S1 → C=CC.C[C@@H]1SC(=O)O[C@@H]1O: 326 ± 3
C=C(C)[C@]1(C)CC[C@@H](C)CC1 → C=C1CCC(C)CC1.C=CC: 367 ± 9
COCCCC(C)C → C=CC.CCCOC: 397 ± 8